Computed reactions, easiest found (electronic energies, gas phase; relative to separate molecules; closed-shell steps only; machine-learned potential)

reaction, reaction energy, barrier (kJ/mol)
O=C=C=C1CSC1=C=S -> O=C=C1C(=S)C2=C1CS2 | 101 ± 3 | 139 ± 3
O=C=C=C1CSC1=C=S -> C=C(C#C[O-])C(=S)C#[S+] | 100 ± 9 | 156 ± 9
O=C=C=C1CSC1=C=S -> S=C1OC#CC2=C1SC2 | 188 ± 3 | 190 ± 3
O=C=C=C1CSC1=C=S -> O=C=C1C/C1=C1\SC1=S | 81 ± 3 | 213 ± 9
O=C=C=C1CSC1=C=S -> O=C=CC1=CSC1=C=S | -31 ± 3 | 300 ± 3
O=C=C=C1CSC1=C=S -> OC#CC1=CSC1=C=S | 94 ± 3 | 340 ± 3
CC(N)(Cl)Br.O=C1OCSO1 -> C[C@](Cl)(Br)N[C@]1(O)OCSO1 | 9 ± 3 | 174 ± 4
CNCCN[C@H]1CCO[C@@H]1N -> CCOC(N)/C=N/CCNC | 52 ± 3 | 438 ± 3